Calculated relative energies of isomers, kcal/mol (gas phase, no zero-point energy; best shapes found)

FC1ONC1=S  0.0
FC1ON=C1S  0.8 ± 0.4
F[C@]12ON[C@H]1S2  15.5 ± 0.4
F[C@H]1S[C@@]12NO2  17.1 ± 0.4
FSC1=CON1  24.7 ± 0.4
O=[NH+]/C([S-])=C/F  25.8 ± 2.0

O=C1CCCC1(F)Cl  0.0
C=C(F)CCC(=O)Cl  5.2 ± 0.6
O=C1CCC1(F)CCl  17.9 ± 0.6
O=C[C@H]1C[C@@]1(F)CCl  23.9 ± 0.6
O=C[C@H]1C[C@]1(F)CCl  25.9 ± 0.6
OC1=CCC1(F)CCl  29.5 ± 0.6

CCC1OCCN1C  0.0
C=CN(C)C(O)CC  2.6 ± 0.6
C/C=C/N(C)CCO  9.1 ± 0.6
CC/C=N/CCOC  10.7 ± 0.6
C/C=C/OCCNC  14.5 ± 0.6

N=CNCC(O)Cl  0.0
N[C@H]1NC[C@H](Cl)O1  4.4 ± 0.5
ClC1CONCN1  43.7 ± 0.5
ClCC1NCNO1  45.3 ± 0.5
ClC1CNCNO1  45.5 ± 0.5
C=NOC(Cl)CN  46.9 ± 0.5
C=NCC(Cl)ON  56.2 ± 0.5
[O-][NH+]1CNCC1Cl  59.2 ± 0.5

C/C(C/N=C/Cl)=N/O  0.0
C=NC(Cl)/C(C)=N\O  4.6 ± 0.6
C[C@]1(N=O)CN[C@H]1Cl  23.0 ± 0.6
C[C@]1(N[O-])C=[NH+][C@H]1Cl  56.9 ± 2.1

CC(=O)C(C)(C)C(C)=O  0.0
C=C(O)C(C)(C)C(C)=O  11.0 ± 0.4
CC1(O)CC(=O)C1(C)C  15.1 ± 0.4
C=C(O)C(C)(C)C(=C)O  23.5 ± 0.4